Calculated reaction path (gas phase, no zero-point energy; ±3 kJ/mol)

C/C=C/[C@@H](OC)[C@@H](C)P → C=O.CC/C=C/C(C)P (loss of formaldehyde)

24
reactant, positions in Å
C 0.65 -1.39 -2.88
C -0.14 -0.96 -1.69
C 0.39 -0.46 -0.57
C -0.43 0.00 0.60
O -0.09 -0.71 1.78
C -0.50 -2.06 1.74
C -0.26 1.49 0.93
C 1.17 1.83 1.34
P -0.74 2.53 -0.54
H 0.36 -0.82 -3.77
H 1.72 -1.23 -2.72
H 0.48 -2.44 -3.11
H -1.22 -1.05 -1.76
H 1.46 -0.37 -0.48
H -1.49 -0.18 0.37
H 0.00 -2.61 0.95
H -0.24 -2.49 2.71
H -1.58 -2.13 1.60
H -0.93 1.70 1.76
H 1.23 2.87 1.68
H 1.49 1.19 2.15
H 1.87 1.72 0.51
H -0.98 3.71 0.19
H -2.11 2.17 -0.58

24
transition state, 197 kJ/mol above the reactant
C 0.82 -2.32 -1.98
C -0.12 -1.44 -1.20
C 0.25 -0.16 -0.78
C -0.62 0.52 0.05
O -0.48 -0.67 1.65
C -0.47 -1.93 1.36
C -0.33 1.82 0.72
C 1.13 2.00 1.11
P -0.83 3.20 -0.45
H 0.76 -2.09 -3.04
H 1.85 -2.17 -1.66
H 0.57 -3.37 -1.86
H -1.17 -1.59 -1.41
H 1.31 0.10 -0.77
H -1.68 0.28 -0.05
H -0.21 -2.02 0.09
H 0.39 -2.51 1.72
H -1.43 -2.46 1.40
H -0.95 1.87 1.61
H 1.26 2.92 1.68
H 1.45 1.16 1.72
H 1.78 2.06 0.23
H -0.97 4.21 0.53
H -2.22 2.91 -0.48

24
product, 31 kJ/mol relative to the reactant
C 0.71 -2.10 -2.44
C -0.05 -1.93 -1.12
C 0.28 -0.63 -0.45
C -0.61 0.32 -0.16
O -0.53 -0.13 3.33
C -0.52 -1.10 2.62
C -0.33 1.64 0.49
C 1.12 1.83 0.92
P -0.78 2.98 -0.73
H 0.45 -1.30 -3.14
H 1.79 -2.06 -2.27
H 0.48 -3.06 -2.90
H -1.13 -1.98 -1.30
H 1.33 -0.47 -0.22
H -1.65 0.13 -0.41
H 0.20 -2.76 -0.46
H 0.41 -1.63 2.36
H -1.45 -1.53 2.19
H -0.98 1.73 1.36
H 1.25 2.80 1.40
H 1.41 1.06 1.64
H 1.79 1.78 0.07
H -0.94 4.02 0.21
H -2.16 2.71 -0.80

Bond lengths, start to saddle to product (Å; atoms in order): C4–O5 1.42, 2.00, 3.52; C6–H16 1.09, 1.30, 3.57; C2–H16 3.12, 1.42, 1.09